Easiest reactions found, calculated (gas phase, electronic energies; products apart; closed-shell steps only; machine-learned potential, ±4 kJ/mol)

{
 "reactant": "C=CC[C@@H]1CC[C@H](C(N)=O)CC1",
 "reactions_kj_mol": [
  {
   "product": "C=CCC1CCCCC1.N=C=O",
   "barrier": 388,
   "reaction_energy": 69,
   "type": "loss of isocyanic acid"
  }
 ]
}